Computed reactions, easiest found (electronic energies, gas phase; products apart; from a machine-learned potential)

CC(Cl)C=C1CC1

| product | barrier (kcal/mol) | reaction energy (kcal/mol) |
|---|---|---|
| C/C=C/C1=CC1.Cl | 47.5 ± 0.5 | +28.7 ± 0.5 |
| C=CC=C1CC1.Cl | 48.9 ± 0.5 | +17.1 ± 0.5 |
| C=C(/C=C/C)CCl | 51.7 ± 0.5 | -18.9 ± 0.5 |
| C=C/C=C\C(C)Cl | 77.2 ± 2.1 | -18.2 ± 0.5 |